Reactions found by calculation (electronic energies, gas phase; reactants and products apart; closed-shell steps only; machine-learned potential)

C=N[CH:3]=[C:4]=CN.SC(C(Cl)=[CH2:1])=[O:2] → C=N[CH:3]1[O:2]C(S)=C(Cl)[CH2:1]/[C:4]1=C\N ([4+2] cycloaddition): formed C1–C4, O2–C3; activation energy 45 ± 4 kJ/mol, ΔE -163 ± 4 kJ/mol

CC[C@H]1C[C@@H]2C(C)(C)[O:3][C@H:2]1[CH2:1]2 → CC[C@H]1C[C@H](C(C)(C)[OH:3])[CH:1]=[CH:2]1 (rearrangement): broken C1–H4, C2–O3; formed O3–H4; activation energy 345 ± 2 kJ/mol, ΔE 17 ± 2 kJ/mol

OC1=NSC[C:1](O)([Cl:2])N1[OH:3] → OC1=NSC[C:1](O)=[N+]1[O-:3].[ClH:2] (loss of hydrogen chloride): broken C1–Cl2, O3–H4; formed Cl2–H4; activation energy 56 ± 3 kJ/mol, ΔE 63 ± 3 kJ/mol

OC1=[N:1]SC[C:2](Cl)([OH:3])[N:4]1O → O/C([NH:1]SC[C:2](Cl)=[O:3])=[N:4]\O (rearrangement): broken C2–N4, O3–H5; formed N1–H5; activation energy 146 ± 3 kJ/mol, ΔE -18 ± 3 kJ/mol

OC1=N[S:1][CH2:2][C:3](O)(Cl)[N:4]1O → O/C(N=[S:1])=[N:4]\O.O[C:3](Cl)=[CH2:2] (retro-[4+2] cycloaddition): broken S1–C2, C3–N4; activation energy 227 ± 9 kJ/mol, ΔE 238 ± 9 kJ/mol

OC1=NSC[C:1](Cl)([OH:2])[N:3]1O → O/C(=N/SC[C:1](Cl)=[O:2])[NH:3]O (rearrangement): broken C1–N3, O2–H4; formed N3–H4; activation energy 265 ± 3 kJ/mol, ΔE 10 ± 3 kJ/mol

F[C:1]1=C(Cl)[NH:2][CH:3]=[CH:4]C1 → F[C@:1]12C[C@H:4]1[CH2:3][N:2]=C2Cl (rearrangement): broken N2–H5; formed C1–C4, C3–H5; activation energy 294 ± 2 kJ/mol, ΔE 39 ± 2 kJ/mol

FC1=[C:1]([Cl:2])[NH:3]C=CC1 → FC1=[C:1]=[N:3]C=CC1.[ClH:2] (loss of hydrogen chloride): broken C1–Cl2, N3–H4; formed Cl2–H4; activation energy 300 ± 3 kJ/mol, ΔE 258 ± 2 kJ/mol

ClC1=[C:2]([F:1])[CH2:3]C=CN1 → ClC1=[C:2]=[CH:3]C=CN1.[FH:1] (loss of hydrogen fluoride): broken F1–C2, C3–H4; formed F1–H4; activation energy 370 ± 2 kJ/mol, ΔE 145 ± 2 kJ/mol